Computed reactions and barriers (gas phase, electronic energies; relative to separate molecules; products apart, ions in contact; closed-shell steps only)

C=CO[C:2](C[BH2:1])=[CH2:3] → C=CO[CH:2]1C[BH:1][CH2:3]1 (rearrangement): broken B1-H4; formed B1-C3, C2-H4; barrier 30 ± 1 kcal/mol, energy change -3 ± 1 kcal/mol

C=CO[C:2](C[BH2:1])=[CH2:3] → C=CO[C:2]1([CH3:3])C[BH:1]1 (rearrangement): broken B1-H4; formed B1-C2, C3-H4; barrier 32 ± 1 kcal/mol, energy change +17 ± 1 kcal/mol

C=C(O[CH:3]=[CH2:4])[CH2:2][BH2:1] → C=C(O[CH2:3][CH3:4])[CH:2]=[BH:1] (rearrangement): broken B1-H5, C2-H6; formed C3-H5, C4-H6; barrier 46 ± 1 kcal/mol, energy change +13 ± 1 kcal/mol

BC[C:1](=[CH2:2])[O:3]C=[CH2:4] → BC[C:1]#[CH:2].C(=[O:3])[CH3:4] (loss of acetaldehyde): broken C1-O3, C2-H5; formed C4-H5; barrier 62 ± 1 kcal/mol, energy change +22 ± 1 kcal/mol

BCC(=[CH2:1])[O:2][CH:3]=C → BCC([CH2:1][CH:3]=C)=[O:2] ([1,3] shift of a group): broken O2-C3; formed C1-C3; barrier 68 ± 1 kcal/mol, energy change -24 ± 1 kcal/mol


CC[C@H](C(C)C)[O:1][C@@H:2](O)[SH:3] → CCC(C(C)C)[OH:1].O[CH:2]=[S:3] (fragmentation): broken O1-C2, S3-H4; formed O1-H4; barrier 40 ± 1 kcal/mol, energy change +8 ± 1 kcal/mol

CC[C@@H](O[C@@H:1]([OH:2])[SH:3])C(C)C → CCC(O[CH:1]=[S:3])C(C)C.[OH2:2] (loss of water): broken C1-O2, S3-H4; formed O2-H4; barrier 41 ± 1 kcal/mol, energy change +4 ± 1 kcal/mol

CC[C@H](C(C)C)[O:1][C@H:2](S)[OH:3] → CCC(C(C)C)[OH:1].S[CH:2]=[O:3] (fragmentation): broken O1-C2, O3-H4; formed O1-H4; barrier 44 ± 1 kcal/mol, energy change +7 ± 1 kcal/mol

CC(C)[C@@H:2]([CH2:1]C)[O:3][C@@H](O)S → CC(C)/[CH:2]=[CH:1]/C.OC(S)[OH:3] (fragmentation): broken C1-H4, C2-O3; formed O3-H4; barrier 68 ± 1 kcal/mol, energy change +16 ± 1 kcal/mol

CC[C@H:1](C(C)C)[O:2][C@@H:3](O)S → CC[CH2:1]C(C)C.O[C:3](S)=[O:2] (fragmentation): broken C1-O2, C3-H4; formed C1-H4; barrier 83 ± 1 kcal/mol, energy change -12 ± 1 kcal/mol


CCC1=N[C@:1](C)([SH:2])C[C@H:3]1C → CCC1=[C:3](C)C[C:1](C)=N1.[SH2:2] (loss of hydrogen sulfide): broken C1-S2, C3-H4; formed S2-H4; barrier 44 ± 1 kcal/mol, energy change +17 ± 1 kcal/mol

C[C@@H]1C[C@@:2](C)([SH:3])N=C1[CH2:1]C → CC1C[C:2](C)=N/C1=[CH:1]\C.[SH2:3] (loss of hydrogen sulfide): broken C1-H4, C2-S3; formed S3-H4; barrier 58 ± 1 kcal/mol, energy change +18 ± 1 kcal/mol

CC[C:1]1=[N:2][C@](C)([SH:3])C[C@H]1C → CC[C@@H:1]1[C@H](C)C[C@]2(C)[N:2]1[S:3]2 (rearrangement): broken S3-H4; formed C1-H4, N2-S3; barrier 69 ± 2 kcal/mol, energy change +18 ± 1 kcal/mol

CCC1=[N:1][C@@:2](S)([CH3:3])C[C@H]1C → CCC(C(C)C[C:2](S)=[CH2:3])=[NH:1] (rearrangement): broken N1-C2, C3-H4; formed N1-H4; barrier 74 ± 1 kcal/mol, energy change +20 ± 1 kcal/mol


C[C@H]1C(C)(C)C(=O)[C@H:2]([F:3])[NH:1]1 → CC1C(C)(C)C(=O)[CH:2]=[N:1]1.[FH:3] (loss of hydrogen fluoride): broken N1-H4, C2-F3; formed F3-H4; barrier 43 ± 1 kcal/mol, energy change +9 ± 1 kcal/mol

C[C@@H:1]1[NH:2][C@@H](F)C(=[O:3])[C:4]1(C)C → C/[CH:1]=[N:2]/C(F)C([OH:3])=[C:4](C)C (rearrangement): broken C1-C4, N2-H5; formed O3-H5; barrier 68 ± 1 kcal/mol, energy change +22 ± 1 kcal/mol

C[C:4]1(C)C(=[O:3])[C@H](F)N[C@H:2]1[CH3:1] → C[C:4](C)=C(C(F)N[CH:2]=[CH2:1])[OH:3] (rearrangement): broken C1-H5, C2-C4; formed O3-H5; barrier 71 ± 1 kcal/mol, energy change +28 ± 1 kcal/mol

C[C@@H]1N[C@@H](F)[C:1](=O)[C:2]1(C)[CH3:3] → C[C@H](N[C@@H](F)[CH:1]=O)[C:2](C)=[CH2:3] (rearrangement): broken C1-C2, C3-H4; formed C1-H4; barrier 80 ± 1 kcal/mol, energy change +27 ± 1 kcal/mol

CC1(C)C(=O)[C@H](F)[NH:3][C@H:2]1[CH3:1] → CC(C)(C(=O)C(F)[NH2:3])[CH:2]=[CH2:1] (rearrangement): broken C1-H4, C2-N3; formed N3-H4; barrier 81 ± 1 kcal/mol, energy change +15 ± 1 kcal/mol

C[C@@H]1N[C@@H:1](F)C(=[O:2])C1(C)C → CC1N[C:1](F)=C([OH:2])C1(C)C ([1,3] hydrogen shift): broken C1-H3; formed O2-H3; barrier 91 ± 1 kcal/mol, energy change +18 ± 1 kcal/mol


FC(F)(F)OC[N:1]=C=[NH:2].O[CH:4]=[CH2:3] → O[CH:4]([N:1](C#[N:2])COC(F)(F)F)[CH3:3] (addition): broken N2-H5; formed N1-C4, H5-C3; barrier 23 ± 1 kcal/mol, energy change -27 ± 1 kcal/mol

FC(F)(F)OCN=C=[NH:1].O[CH:3]=[CH2:2] → O[CH:3]([N:1]=C=NCOC(F)(F)F)[CH3:2] (addition): broken N1-H4; formed N1-C3, H4-C2; barrier 40 ± 1 kcal/mol, energy change -22 ± 1 kcal/mol

FC(F)(F)OCN=C=[NH:1].O[CH:3]=[CH2:2] → O[CH2:3][CH2:2][N:1]=C=NCOC(F)(F)F (addition): broken N1-H4; formed N1-C2, H4-C3; barrier 63 ± 1 kcal/mol, energy change -15 ± 1 kcal/mol

N=C=N[CH2:1]OC(F)(F)F.O[CH:3]=[CH2:2] → N=C=N[CH:1](OC(F)(F)F)[CH2:2][CH2:3]O (addition): broken C1-H4; formed C1-C2, H4-C3; barrier 92 ± 1 kcal/mol, energy change -23 ± 1 kcal/mol


OC/C=[C:3](\[O:2]C(P)=[CH2:1])[SH:4] → OCC=[C:3]=[S:4].PC([CH3:1])=[O:2] (fragmentation): broken O2-C3, S4-H5; formed C1-H5; barrier 27 ± 1 kcal/mol, energy change +3 ± 1 kcal/mol

C=C(P)[O:1]/[C:2](=C\CO)[SH:3] → C=C(P)[OH:1].OCC=[C:2]=[S:3] (fragmentation): broken O1-C2, S3-H4; formed O1-H4; barrier 43 ± 1 kcal/mol, energy change +14 ± 1 kcal/mol

C=C(P)O/C([SH:1])=[CH:2]\CO → C=C(P)OC(=[S:1])[CH2:2]CO ([1,3] hydrogen shift): broken S1-H3; formed C2-H3; barrier 49 ± 1 kcal/mol, energy change -14 ± 1 kcal/mol

C=[C:1](P)[O:2]/C(S)=C\[CH2:3]O → C=[CH:1]P.O/[CH:3]=C/C(S)=[O:2] (fragmentation): broken C1-O2, C3-H4; formed C1-H4; barrier 56 ± 1 kcal/mol, energy change -9 ± 1 kcal/mol


C[C@H]([C@H]1C[C@H]1[PH:1]C)[CH:2]=[NH:3] → C[C@@H]1[C@H]2C[C@H]2[P:1](C)[NH:3][CH2:2]1 (rearrangement): broken P1-H4; formed P1-N3, C2-H4; barrier 56 ± 1 kcal/mol, energy change -18 ± 1 kcal/mol

C[C@@H](C=N)[C@H:3]1C[C@H:2]1[PH:1]C → CC(C=N)[CH2:3]C/[CH:2]=[P:1]/C (rearrangement): broken P1-H4, C2-C3; formed C3-H4; barrier 69 ± 2 kcal/mol, energy change -5 ± 1 kcal/mol


CS[C:2]1=[CH:1]C(=O)NC1=O.[O+](=[O:3])[O-:4] → CS[C@:2]12C(=O)NC(=O)[C@H:1]1[O:4]O[O:3]2 ([3+2] cycloaddition): formed C1-O4, C2-O3; barrier 4 ± 1 kcal/mol, energy change -47 ± 1 kcal/mol

O=C1C=C(S[CH3:1])C(=O)N1.O=[O+][O-:2] → O=C1C=C([S+]=[CH2:1])C(=O)N1.[O-]O[OH:2] (hydrogen transfer between molecules): broken C1-H3; formed H3-O2; barrier 27 ± 2 kcal/mol, energy change +14 ± 2 kcal/mol

CSC1=CC(=O)[NH:1]C1=O.[O+](=[O:2])[O-:3] → CSC1=CC(=O)[N:1]([O:2]O[OH:3])C1=O (addition): broken N1-H4; formed N1-O2, H4-O3; barrier 36 ± 2 kcal/mol, energy change -6 ± 1 kcal/mol


O=C1NC(=O)[C:2](C2CO2)=[CH:1]1.Oc1c[cH:4]cc[cH:3]1 → O=C1NC(=O)[C@@:2]2([C@H]3CO3)[C@@H:1]1[C@H:4]1C=C[C@@H:3]2C(O)=C1 ([4+2] cycloaddition): formed C1-C4, C2-C3; barrier 26 ± 1 kcal/mol, energy change -4 ± 1 kcal/mol

O=C1NC(=O)[C:2](C2CO2)=[CH:1]1.c1cc[cH:4]c([OH:3])c1 → O=C1NC(=O)[C@:2]([C@@H]2CO2)([C@@H:4]2C=CC=CC2=[O:3])[CH2:1]1 (addition): broken O3-H5; formed C1-H5, C2-C4; barrier 33 ± 1 kcal/mol, energy change -7 ± 1 kcal/mol


CCC(C(O)=[C:1]=O)=[C:2](C)C → CCC1=C(O)[C:1](=O)[C:2]1(C)C (ring closure (ring of 4)): formed C1-C2; barrier 19 ± 1 kcal/mol, energy change -18 ± 1 kcal/mol

CCC(=C(C)C)[C:1]([OH:2])=[C:3]=O → CCC(=C(C)C)[CH:1]=[O:2].[O+]#[C-:3] (loss of carbon monoxide): broken C1-C3, O2-H4; formed C1-H4; barrier 62 ± 1 kcal/mol, energy change -20 ± 1 kcal/mol

CC[C:1](C(=C=O)[OH:2])=[C:3](C)C → CC[C:1]1([CH:3](C)C)C(=C=O)[O:2]1 (rearrangement): broken O2-H4; formed C1-O2, C3-H4; barrier 73 ± 1 kcal/mol, energy change +23 ± 1 kcal/mol


O=C1C=C(CCO)[C:2](=[O:1])N1.[ClH:3] → O=C1C=C(CCO)[C:2]([OH:1])([Cl:3])N1 (addition): broken Cl3-H4; formed O1-H4, C2-Cl3; barrier 23 ± 1 kcal/mol, energy change +1 ± 1 kcal/mol


N=[C:2]=[N:1]CC1CCC1.[N+](=[CH2:3])=[N-:4] → N=[C:2]1[N:1](CC2CCC2)[N:4]=N[CH2:3]1 ([3+2] cycloaddition): formed N1-N4, C2-C3; barrier 23 ± 1 kcal/mol, energy change -30 ± 1 kcal/mol

C1CC(CN=[C:1]=[NH:2])C1.[N+](=[CH2:3])=[N-:4] → C1CC(C/N=[C:1]2/[NH:2][CH2:3]N=[N:4]2)C1 ([3+2] cycloaddition): formed C1-N4, N2-C3; barrier 31 ± 1 kcal/mol, energy change -30 ± 1 kcal/mol

C=[N+:3]=[N-:4].N=[C:2]=N[CH2:1]C1CCC1 → C=[N+:3]([C:2](=N)/N=[CH:1]/C1CCC1)[NH-:4] (addition): broken C1-H5; formed C2-N3, H5-N4; barrier 42 ± 1 kcal/mol, energy change +6 ± 1 kcal/mol